Substituent effects on [R]CC#N with methanol, calculated (gas phase, electronic energies; relative to separate molecules; closed-shell steps only; lowest routes found; ±2 kJ/mol)

R = ethyl: CCCC#N.CO → CCC/C(O)=N/C

barrier relative to R = H, reaction energy (kJ/mol)
R = isopropenyl, 2, -57
R = trifluoromethyl, -19, -72
R = ethyl, -4, -55
R = cyclobutyl, -3, -53
R = methoxy, -14, -78
R = H, 0, -57
R = methoxymethyl, -4, -57
R = acetamido, -47, -96
(R = H: 346 kJ/mol)